Substituent effects on [R]CC(=O)N=[N+]=[N-] (loss of nitrogen), calculated (electronic energies, gas phase; products apart; lowest routes found; from a machine-learned potential)

R = benzyl: [N-]=[N+]=NC(=O)CCc1ccccc1 → N#N.O=C=NCCc1ccccc1

R,barrier / eV,reaction energy / eV
amino,1.13 ± 0.02,-2.40 ± 0.02
mercapto,1.14 ± 0.02,-2.30 ± 0.02
hydroxymethyl,1.16 ± 0.02,-2.33 ± 0.02
4-cyanophenyl,1.16 ± 0.04,-2.25 ± 0.04
cyclopropyl,1.16 ± 0.03,-2.33 ± 0.03
4-nitrophenyl,1.16 ± 0.05,-2.25 ± 0.05
4-fluorophenyl,1.16 ± 0.04,-2.27 ± 0.04
dihydroxyboryl,1.16 ± 0.03,-2.20 ± 0.03
4-chlorophenyl,1.16 ± 0.04,-2.26 ± 0.04
4-(trifluoromethyl)phenyl,1.16 ± 0.05,-2.25 ± 0.05
4-aminophenyl,1.16 ± 0.04,-2.28 ± 0.04
2-furyl,1.16 ± 0.03,-2.31 ± 0.03
4-methoxyphenyl,1.17 ± 0.04,-2.28 ± 0.04
4-methylphenyl,1.17 ± 0.04,-2.27 ± 0.04
phenyl,1.17 ± 0.04,-2.27 ± 0.04
4-pyridyl,1.17 ± 0.04,-2.25 ± 0.04
vinyl,1.17 ± 0.02,-2.29 ± 0.02
acetyl,1.17 ± 0.03,-2.39 ± 0.03
carbamoyl,1.17 ± 0.03,-2.26 ± 0.03
benzyl,1.17 ± 0.04,-2.31 ± 0.04
cyclobutyl,1.18 ± 0.03,-2.27 ± 0.03
tert-butyl,1.18 ± 0.03,-2.35 ± 0.03
isopropenyl,1.18 ± 0.03,-2.29 ± 0.03
ethyl,1.18 ± 0.03,-2.30 ± 0.02
dimethylamino,1.18 ± 0.03,-2.52 ± 0.03
methylsulfinyl,1.18 ± 0.03,-2.37 ± 0.03
allyl,1.19 ± 0.03,-2.31 ± 0.03
hydroxy,1.19 ± 0.02,-2.39 ± 0.02
methylthio,1.19 ± 0.03,-2.29 ± 0.02
oxiranyl,1.19 ± 0.03,-2.33 ± 0.03
formyl,1.20 ± 0.02,-2.37 ± 0.02
dimethylphosphino,1.20 ± 0.03,-2.15 ± 0.03
2-hydroxyethyl,1.21 ± 0.03,-2.27 ± 0.03
acetamido,1.21 ± 0.03,-2.34 ± 0.03
methyl,1.21 ± 0.02,-2.28 ± 0.02
methylsulfonyl,1.21 ± 0.03,-2.30 ± 0.03
chloromethyl,1.21 ± 0.02,-2.30 ± 0.02
fluoromethyl,1.21 ± 0.02,-2.30 ± 0.02
difluoromethyl,1.21 ± 0.03,-2.29 ± 0.03
trimethylsilyl,1.22 ± 0.03,-2.00 ± 0.03
propargyl,1.22 ± 0.03,-2.30 ± 0.03
propynyl,1.22 ± 0.03,-2.28 ± 0.03
silyl,1.22 ± 0.02,-2.07 ± 0.02
methoxycarbonyl,1.22 ± 0.03,-2.36 ± 0.03
carboxymethyl,1.22 ± 0.03,-2.29 ± 0.03
ethynyl,1.22 ± 0.02,-2.26 ± 0.02
chloro,1.23 ± 0.02,-2.41 ± 0.02
carboxy,1.23 ± 0.03,-2.36 ± 0.03
isopropyl,1.23 ± 0.03,-2.30 ± 0.03
cyanomethyl,1.23 ± 0.03,-2.24 ± 0.03
H,1.24 ± 0.02,-2.20 ± 0.02
cyano,1.24 ± 0.02,-2.22 ± 0.02
bromo,1.25 ± 0.02,-2.36 ± 0.02
trifluoromethyl,1.25 ± 0.03,-2.34 ± 0.03
2-oxopropyl,1.26 ± 0.03,-2.24 ± 0.03
aminomethyl,1.26 ± 0.03,-2.28 ± 0.02
nitro,1.26 ± 0.03,-2.48 ± 0.03
methoxymethyl,1.26 ± 0.03,-2.33 ± 0.03
fluoro,1.27 ± 0.02,-2.55 ± 0.02
phenoxy,1.30 ± 0.04,-2.51 ± 0.04
methoxy,1.31 ± 0.02,-2.51 ± 0.02
acetoxy,1.33 ± 0.03,-2.43 ± 0.03
trifluoromethoxy,1.39 ± 0.03,-2.47 ± 0.03